Calculated reactions and barriers (gas phase, no zero-point energy; relative to separate molecules)

reactant: FCC[c:1]1cccc[cH:2]1.[O+](=[O:3])[O-:4]
product: FCC[C@:1]12C=CC=C[C@H:2]1[O:4]O[O:3]2
bonds: formed C1–O3, C2–O4
reaction energy: -23.5 ± 0.9 kcal/mol
barrier: 11.7 ± 0.8 kcal/mol

reactant: FCCc1ccc[cH:2][cH:1]1.[O+](=[O:3])[O-:4]
product: FCCC1=CC=C[C@H:2]2[C@@H:1]1[O:3]O[O:4]2
bonds: formed C1–O3, C2–O4
reaction energy: -22.4 ± 0.9 kcal/mol
barrier: 12.8 ± 0.8 kcal/mol

reactant: FCCc1cc[cH:1][cH:2]c1.[O+](=[O:3])[O-:4]
product: FCCC1=C[C@H:2]2[C@@H:1](C=C1)[O:4]O[O:3]2
bonds: formed C1–O4, C2–O3
reaction energy: -22.0 ± 0.9 kcal/mol
barrier: 13.9 ± 0.8 kcal/mol

reactant: FCCc1cccc[cH:1]1.[O+](=[O:2])[O-:3]
product: FCCc1cccc[c:1]1[O:2]O[OH:3]
bonds: broken C1–H4; formed C1–O2, H4–O3
reaction energy: -44.9 ± 0.8 kcal/mol
barrier: 31.8 ± 2.2 kcal/mol

reactant: FCCc1ccc[cH:1]c1.[O+](=[O:2])[O-:3]
product: FCCc1ccc[c:1]([O:2]O[OH:3])c1
bonds: broken C1–H4; formed C1–O2, H4–O3
reaction energy: -44.5 ± 0.8 kcal/mol
barrier: 33.4 ± 2.2 kcal/mol